[1,5] shift of a group: 10 computed examples (gas phase, electronic energies; closed-shell steps only)

reaction energy, barrier in eV
OB(O)n1ccnn1>>OB(O)n1nccn1  -0.14 ± 0.02  1.36 ± 0.02
N=CC1=C2CC[SiH2]C2CN1>>C1=C2CC[SiH2]NC=C2NC1  -0.75 ± 0.03  2.38 ± 0.03
CC(C)(C)n1ccnn1>>CC(C)(C)n1nccn1  -0.20 ± 0.03  2.55 ± 0.03
COn1ccnn1>>COn1nccn1  -0.21 ± 0.02  2.59 ± 0.09
C#CCn1ccnn1>>C#CCn1nccn1  -0.18 ± 0.02  2.70 ± 0.03
c1ccc(-n2ccnn2)cc1>>C1=NN=NC1c1ccccc1  0.96 ± 0.03  2.73 ± 0.03
c1cn(C2CC2)nn1>>c1cnn(C2CC2)n1  -0.20 ± 0.02  2.89 ± 0.03
Cn1ccnn1>>CC1C=NN=N1  0.84 ± 0.02  2.93 ± 0.02
N#CCn1ccnn1>>N#CCC1C=NN=N1  0.72 ± 0.02  2.94 ± 0.02
CC(=O)Nn1ccnn1>>CC(=O)Nn1nccn1  -0.15 ± 0.03  3.12 ± 0.03